Lowest calculated barriers found (electronic energies, gas phase; reactants and products apart; closed-shell steps only)

# N#CCN.ONC1CCN1
  N=C(CN)N1CCC1NO   barrier 49.1 ± 0.7 kcal/mol, reaction energy -14.9 ± 0.7 kcal/mol  (addition)
  N=C(CN)ONC1CCN1   barrier 50.6 ± 0.7 kcal/mol, reaction energy -10.6 ± 0.7 kcal/mol  (addition)

---

# CC12OC(=O)N[O+]3[BH-]1C32
  CC(=O)C1BO1.N=C=O   barrier 8.9 ± 2.2 kcal/mol, reaction energy -69.5 ± 0.7 kcal/mol  (loss of isocyanic acid)
  C[C@]12BO[C@H]1NC(=O)O2   barrier 8.9 ± 2.2 kcal/mol, reaction energy -104.3 ± 0.7 kcal/mol
  CC1(C=O)BNC(=O)O1   barrier 11.3 ± 2.1 kcal/mol, reaction energy -114.8 ± 0.7 kcal/mol
  C[C@]12BO[C@H]1OC(=N)O2   barrier 15.5 ± 2.1 kcal/mol, reaction energy -82.4 ± 0.7 kcal/mol

---

# C=C1N=CN=N1.NNC1NP1N
  N[NH+](Cc1ncn[n-]1)C1NP1N   barrier -2.1 ± 0.8 kcal/mol, reaction energy -26.4 ± 0.8 kcal/mol  (addition)

---

# C[C@H]1[C@H](F)[C@@H]1[C@](C)(N)F
  CC(=N)[C@@H]1[C@@H](C)[C@@H]1F.F   barrier 37.5 ± 0.6 kcal/mol, reaction energy 14.8 ± 0.6 kcal/mol  (loss of hydrogen fluoride)
  C=C(N)[C@@H]1[C@@H](C)[C@@H]1F.F   barrier 43.3 ± 0.6 kcal/mol, reaction energy 18.0 ± 0.6 kcal/mol  (loss of hydrogen fluoride)
  C[C@@H]1[C-]([C@](C)([NH3+])F)[C@H]1F   barrier 75.7 ± 0.6 kcal/mol, reaction energy 73.1 ± 0.6 kcal/mol  ([1,3] hydrogen shift)
  C/C=C(/CF)C(C)(N)F   barrier 76.1 ± 0.6 kcal/mol, reaction energy -6.3 ± 0.6 kcal/mol
  C=C(F)[C@@H]1[C@@H](C)[C@@H]1F.N   barrier 82.2 ± 0.6 kcal/mol, reaction energy 25.8 ± 0.6 kcal/mol  (loss of ammonia)
  CC1=C[C@@H]1[C@](C)(N)F.F   barrier 83.5 ± 0.6 kcal/mol, reaction energy 30.6 ± 0.6 kcal/mol  (loss of hydrogen fluoride)
  C.C[C@H]1[C@H](F)[C@@H]1C(=N)F   barrier 96.0 ± 2.1 kcal/mol, reaction energy 15.9 ± 0.6 kcal/mol  (loss of methane)

---

# C=C1CC(C)(F)C=N1
  C=C1C=C(C)C=N1.F   barrier 54.1 ± 0.6 kcal/mol, reaction energy 6.9 ± 0.6 kcal/mol  (loss of hydrogen fluoride)
  C=C1C=NC(=C)C1.F   barrier 57.9 ± 0.6 kcal/mol, reaction energy 12.3 ± 0.6 kcal/mol  (loss of hydrogen fluoride)
  CC1=N[C@H]2C[C@@]2(F)C1   barrier 75.8 ± 2.1 kcal/mol, reaction energy 10.9 ± 0.6 kcal/mol
  CC1=CN=C(CF)C1   barrier 76.2 ± 0.6 kcal/mol, reaction energy 1.0 ± 0.6 kcal/mol  ([1,5] shift of a group)

---

# CC(Cl)(Cl)CN
  C/C(Cl)=C/N.Cl   barrier 55.8 ± 0.4 kcal/mol, reaction energy 12.5 ± 0.4 kcal/mol  (loss of hydrogen chloride)
  C=C(Cl)CN.Cl   barrier 57.9 ± 0.4 kcal/mol, reaction energy 20.1 ± 0.4 kcal/mol  (loss of hydrogen chloride)
  C=N.CC(Cl)Cl   barrier 106.6 ± 0.5 kcal/mol, reaction energy 26.8 ± 0.4 kcal/mol

---

# CN(C)NCCF
  CNC.N=CCF   barrier 60.6 ± 0.5 kcal/mol, reaction energy -2.2 ± 0.5 kcal/mol  (loss of dimethylamine)
  C=CNN(C)C.F   barrier 64.2 ± 0.5 kcal/mol, reaction energy 8.9 ± 0.5 kcal/mol  (loss of hydrogen fluoride)

---

# CCC(O)(NCO)C(C)(C)O
  CCC(=O)C(C)(C)O.NCO   barrier 36.4 ± 0.8 kcal/mol, reaction energy 5.8 ± 0.8 kcal/mol
  C=NC(O)(CC)C(C)(C)O.O   barrier 58.0 ± 0.8 kcal/mol, reaction energy 9.5 ± 0.8 kcal/mol  (loss of water)
  C.CCC(O)(NCO)C(C)=O   barrier 79.8 ± 0.8 kcal/mol, reaction energy 7.5 ± 0.8 kcal/mol  (loss of methane)